Loss of hydrogen, calculated barrier and reaction energy (gas phase, no zero-point energy; products apart; closed-shell steps only; from a machine-learned potential)

barrier, reaction energy in kcal/mol
CC1=C(S)OCN1>>C=C1NCOC1=S.[H][H]  52.9 ± 0.5  +21.4 ± 0.5
CC(C)(C)/C(N)=C/N>>CC(C)(C)C(=N)C=N.[H][H]  72.4 ± 0.6  +29.7 ± 0.6
C[C@H](CO)[C@H](S)C[SiH3]>>CC(CO)C(=S)C[SiH3].[H][H]  79.5 ± 0.6  +27.6 ± 0.6
N=C/C(O)=C\N>>N=C=C([O-])C=[NH2+].[H][H]  80.0 ± 0.6  +65.9 ± 2.0
O=C(CO)NO>>O=CC(=O)NO.[H][H]  94.6 ± 0.4  +29.0 ± 0.4
CC1(CO)CO1>>CC1(C=O)CO1.[H][H]  96.9 ± 0.2  +26.4 ± 0.2